C=CCC(C)Cl with 5 partners: lowest calculated barriers found (electronic energies, gas phase; relative to separate molecules; closed-shell steps only; ±0.6 kcal/mol)

| partner | products | barrier (kcal/mol) | reaction energy (kcal/mol) |
|---|---|---|---|
| nitrone | C[C@H](Cl)C[C@H]1CCN(C)O1 | 12.6 | -33.2 |
| hydrogen cyanide | CC(Cl)/C=C/CC=N | 34.5 | -8.9 |
| N,N-dimethylvinylamine | C[C@@H](C/C=C\[C@H](C)Cl)N(C)C | 35.7 | -18.7 |
| phosphine | C[C@H](P)C[C@H](C)Cl | 44.7 | -25.7 |
| hydroxylamine | CC(Cl)CCCON | 51.3 | -17.0 |